Calculated relative energies of isomers, eV (gas phase, no zero-point energy; best shapes found; machine-learned potential, ±0.02 eV)

CC1(C)C[C@H]2CO[C@@H]1ON2  0.00
CC(C)(C)C1OCC=NO1  0.05
C/C(CC(C)(C)C=O)=[NH+]/[O-]  0.12
CC1(C)CC2COC1[NH+]2[O-]  0.73

C/C(C#C[SiH3])=[NH+]\P[S-]  0.00
CC1(C#C[SiH3])NSP1  0.46
CC1(C#C[SiH3])[NH2+]S[P-]1  1.86

C=C1CCNCC1C  0.00
CC#CC(C)CNC  1.33
CC1CN(C)C12CC2  1.50
CNCC(C)C1=CC1  2.26

O=CC1(P(F)[SiH3])CN1  0.00
FP([SiH3])C1=CONC1  0.86
F/P=C1\CNOC1[SiH3]  1.09